Isomers, calculated energies in kcal/mol (electronic energies, gas phase; best shapes found)

| isomer | energy |
|---|---|
| CBN(C)C(=C=O)PO | 0.0 |
| C[N+]1(/C(C=O)=P\O)[BH2-]C1 | 28.4 ± 0.7 |
| C[N+]1(C(=C=O)PO)[BH2-]C1 | 38.6 ± 0.7 |
| C[N+]1(C2=C(O)P2O)[BH2-]C1 | 48.5 ± 0.7 |

| isomer | energy |
|---|---|
| C1C[C@H]2OCO[C@H]2C1 | 0.0 |
| CC/C=C(\C)OC=O | 1.8 ± 0.4 |
| C=C(OC)C(=O)CC | 13.5 ± 0.3 |
| C=C1OCOC1CC | 14.1 ± 0.3 |
| C=C(/C=C/C)OCO | 21.6 ± 0.3 |
| C#CC(CC)OCO | 40.9 ± 0.3 |